Computed reactions and their energies (gas phase, electronic energies; products apart; from a machine-learned potential, ±3 kJ/mol)

Reactant: C=C1NN[C@H](C)C(=C)[C@H]1CO
Product: C=C1C=C(C)NNC1C.C=O
Reaction energy: +47 kJ/mol

Reactant: C=C1NN[C@H](C)C(=C)[C@H]1CO
Product: C=C1[C@@H](CO)C(C)=NN[C@@H]1C
Reaction energy: -42 kJ/mol

Reactant: C=C1NN[C@H](C)C(=C)[C@H]1CO
Product: C=C1NN2[C@H](C)[C@@]2(C)[C@H]1CO
Reaction energy: +29 kJ/mol

Reactant: C=C1NN[C@H](C)C(=C)[C@H]1CO
Product: C=C1NN[C@H](C)[C@@H]2COC[C@@H]12
Reaction energy: -9 kJ/mol